Lowest calculated barriers found (electronic energies, gas phase; relative to separate molecules; machine-learned potential, ±0.5 kcal/mol)

Start: C#[N+][O-].N=CC=O

| product | barrier (kcal/mol) | reaction energy (kcal/mol) | kind |
|---|---|---|---|
| O=CC1NC=NO1 | 8.5 | -41.1 | [3+2] cycloaddition |
| N=CC(=O)/C=N\O | 34.7 | -32.9 | addition |